Calculated relative energies of isomers, kcal/mol (electronic energies, gas phase; best shapes found)

CC(C)[C@H]1OCO[C@H]1N  0.0
CC(C)=CC(N)OCO  6.9 ± 0.6
CC(C)[C@H]1N[C@H]1OCO  23.8 ± 0.6

CC1=NC[SiH](F)CCN1  0.0
C[C@]1(F)NCC[Si@H]2CN21  55.4 ± 0.7
C[C@]12NCC[Si@H]1CN2F  109.0 ± 0.7

O=C[C@]12CN[C@H](CC1=O)O2  0.0
CNC1CC(=O)C(=C=O)O1  12.3 ± 0.7
C/N=C/CC(=O)C(=O)C=O  12.7 ± 0.7
C/N=C/CC(=O)C(O)=C=O  13.6 ± 0.7
C/N=C\CC(=O)C(O)=C=O  21.2 ± 0.7

N=CC/C=C\Cl  0.0
C#CC(N)CCl  17.7 ± 0.4
NC1C/C1=C\Cl  22.6 ± 0.4
[NH3+]C1C=C1[CH-]Cl  76.7 ± 0.4

NN1C=CCNC1  0.0
C=CCN(N)C=N  2.5 ± 0.5
C=NCC/C=N/N  5.8 ± 0.5
N=[N+]1[CH-]CCNC1  15.2 ± 0.5
C=[NH+]C/C=C\[N-]N  56.0 ± 2.1

CN/C(=N/CN)C(F)=S  0.0
CNC1=NCC1(F)SN  11.1 ± 0.7
C=N/C(NC)=C(/F)SN  20.4 ± 0.7